Loss of acetaldehyde, calculated barrier (gas phase, no zero-point energy; closed-shell steps only; from a machine-learned potential, ±0.03 eV)

(barrier; eV)
C=CCC(NC)(OC)OC=C → C=C/C=C(\NC)OC.CC=O: 1.55
CC/N=C(\C)NOCC → CC=O.CCNC(C)=N: 1.64
C=C(CO)C(N=O)OCC → C=C(/C=N/O)CO.CC=O: 1.88
C=COCC(N)CN → C=C(N)CN.CC=O: 2.27
C[C@@H](Cl)OCC[C@](C)(N)N=O → CC(N)(CCCl)N=O.CC=O: 3.02
C[C@@H](O)[C@]1(C)CC1=C=C(O)Cl → CC1CC1=C=C(O)Cl.CC=O: 3.74